Loss of water, calculated (gas phase, no zero-point energy; products apart; closed-shell steps only; machine-learned potential)

(reaction energy, barrier; kcal/mol)
COCC(C)(O)O → CO/C=C(\C)O.O: +21.4 ± 0.3, 75.0 ± 0.3
COc1ccc(C(O)(O)CCC(=O)O)cc1 → COc1ccc(C(O)(O)CC=C=O)cc1.O: +38.5 ± 0.6, 90.5 ± 0.6
O=C(O)CCC(O)O → O.O=CCC=C(O)O: +36.1 ± 0.3, 50.2 ± 0.3
OCCCC(O)(O)c1ccco1 → C=CCC(O)(O)c1ccco1.O: +11.9 ± 0.5, 72.6 ± 0.5
CC[C@H](S)/C(=N/C)[C@](C)(N)O → C=N/C(=C(/C)N)C(S)CC.O: +13.6 ± 0.8, 60.3 ± 0.8
O/N=C/C=C(/O)COCF → N#C/C=C(/O)COCF.O: -32.2 ± 0.7, 60.3 ± 0.8
CC(N)(O)C(=N)O → CC(N)(O)C#N.O: +14.2 ± 0.5, 68.8 ± 0.5
CC(O)(O)C(=O)O → C=C(O)C(=O)O.O: +14.5 ± 0.3, 66.6 ± 0.3
CSC(O)(O)CNC(C)=O → CSC(=O)CNC(C)=O.O: +2.2 ± 0.7, 39.0 ± 0.7
CC(C)C(C)(O)O → CC(=O)C(C)C.O: +8.0 ± 0.3, 44.9 ± 0.3
COC(=O)CC(O)(O)CC(C)=O → COC(=O)CC(=O)CC(C)=O.O: +13.2 ± 0.5, 44.9 ± 0.5
OCC(O)O → O.O=CCO: +12.2 ± 0.2, 45.9 ± 0.2
OC(O)Cc1ccco1 → O.O=CCc1ccco1: +12.3 ± 0.4, 47.6 ± 0.4
COCC(O)(O)B(O)O → COCC(=O)B(O)O.O: +13.1 ± 0.6, 46.4 ± 0.6
OC(O)(CBr)c1ccncc1 → O.O=C(CBr)c1ccncc1: +10.2 ± 0.8, 47.4 ± 0.8